Ring closure (ring of 6): 6 computed examples (gas phase, no zero-point energy; closed-shell steps only)

(reaction energy; kcal/mol)
S=C=C=NC1=CCC1 | C1#CSC2CCC2=N1 | +17.4 ± 2.1
C=CC#CC(=N)O | OC1=C=C=CCN1 | +45.0 ± 0.5
CC(=C=O)COC=N | CC1=C([O-])[NH+]=COC1 | +6.3 ± 0.6
CC(/C=N/N)=C(\C)C(O)=S | CC1=CN(N)SC(O)=C1C | +17.6 ± 0.7
C=NC#CC(C)N | CC1[C-]=C=NC[NH2+]1 | +51.8 ± 0.5
C=CC1=C(C#N)C1 | C1=NCC=C2CC=12 | +54.5 ± 0.5